Loss of hydrogen, calculated barrier and reaction energy (electronic energies, gas phase; products apart; closed-shell steps only; machine-learned potential)

barrier, reaction energy in kcal/mol
C/N=C(\S)N=N>>C=NC(=S)N=N.[H][H]  59.0 ± 0.4  +38.4 ± 0.4
C/C(O)=C(\S)CC(C)Cl>>CC(=O)/C(S)=C\C(C)Cl.[H][H]  63.1 ± 0.6  +28.2 ± 0.6
NC(N)(N)CO>>NC(N)(N)C=O.[H][H]  91.1 ± 0.4  +29.0 ± 0.4
C/N=C(\S)C(=O)Cl>>C=NC(=S)C(=O)Cl.[H][H]  57.3 ± 0.5  +39.4 ± 0.5
C/N=C(/O)S>>C=NC(O)=S.[H][H]  52.6 ± 0.4  +31.6 ± 0.4
S/C=C1/CCCN1>>S=CC1=NCCC1.[H][H]  59.0 ± 0.5  +29.8 ± 0.5
BrC1N=NCN1>>Brc1nnc[nH]1.[H][H]  63.8 ± 0.4  +5.8 ± 0.4
CCSC(N)[SiH3]>>CCSC1N[SiH2]1.[H][H]  76.8 ± 0.4  +33.3 ± 0.4
CC(C)CC(C)S>>CC(=S)CC(C)C.[H][H]  81.6 ± 0.5  +30.6 ± 0.5
CCC(N)(CC)SC(C)[SiH3]>>CCC1(CC)N[SiH2]C(C)S1.[H][H]  49.5 ± 0.7  -3.3 ± 0.7
CC(C)(C)OC=N>>CC(C)(C)OC#N.[H][H]  103.9 ± 0.5  +30.4 ± 0.5
C=C[C@@H](O)S[C@@](C)([SiH2]O)SC>>C=C[C@H]1O[Si@@H](O)[C@@](C)(SC)S1.[H][H]  40.3 ± 0.8  -18.1 ± 0.8